Loss of formaldehyde, calculated reaction energy (gas phase, electronic energies; products apart; closed-shell steps only; machine-learned potential, ±0.6 kcal/mol)

(reaction energy; kcal/mol)
- CC#CC(CC)(CO)CCC → C=O.CC=C=C(CC)CCC: 19.5
- C=CCC(C)(COC)OC → C=CCC(C)COC.C=O: 11.7
- C=C(COC)C(N)C[SiH3] → C=C(C)C(N)C[SiH3].C=O: 8.5
- C=C(O)C(C)P(C)CO → C=C(O)C(C)PC.C=O: 23.5
- C/N=C(\C)NCO → C=O.CNC(C)=N: 19.0
- C=CC(=C=O)NCO → C=CC(N)=C=O.C=O: 18.9
- COC1NCC(C)=C1C → C=O.CC1=CNCC1C: 15.9
- C#CC(N)(C#CC)CO → C#CC(N)=C=CC.C=O: 17.9